Calculated barriers (gas phase, electronic energies; relative to separate molecules; closed-shell steps only; machine-learned potential)

CSCC=C=O.FB(F)F
  C=[S+]C/C=C/O[B-](F)(F)F   barrier 37 ± 1 kcal/mol  (addition)
  CSCC(=C=O)B(F)F.F   barrier 37 ± 1 kcal/mol

* * *

C=CC=C.CC=C=O
  C=C[C@@H]1CC(=O)[C@H]1C   barrier 20 ± 1 kcal/mol  ([2+2] cycloaddition)
  CC1CC=CCC1=O   barrier 31 ± 1 kcal/mol  ([4+2] cycloaddition)
  C=CCCOC#CC   barrier 50 ± 1 kcal/mol  (addition)

* * *

C=[N+]=[N-].CC=C=O
  C/C=C(\[O-])C[N+]#N   barrier 10 ± 1 kcal/mol  (addition)
  C=[N+]=N/C([O-])=C/C   barrier 16 ± 1 kcal/mol  (addition)
  C=[N+]=N/C([O-])=C\C   barrier 20 ± 1 kcal/mol  (addition)
  CC1CN=NC1=O   barrier 27 ± 1 kcal/mol  ([3+2] cycloaddition)

* * *

CCCC=C=O
  O=CC1CCC1   barrier 65 ± 2 kcal/mol
  O=C1CCCC1   barrier 66 ± 1 kcal/mol
  C=C.C=CC=O   barrier 68 ± 1 kcal/mol  (loss of ethylene)
  CC/C=C/C=O   barrier 70 ± 1 kcal/mol  ([1,3] hydrogen shift)
  C#CO.C=CC   barrier 74 ± 1 kcal/mol  (loss of propene)
  OC1=CCCC1   barrier 74 ± 1 kcal/mol
  CCCC#CO   barrier 90 ± 1 kcal/mol

* * *

O=C(F)C(=O)OC(F)(F)F
  O=C(F)OC(F)(F)F.[C-]#[O+]   barrier 50 ± 1 kcal/mol  (loss of carbon monoxide)
  O=C(F)F.O=C(F)F.[C-]#[O+]   barrier 61 ± 1 kcal/mol
  F[C]OC(F)(F)F.O=C=O   barrier 84 ± 1 kcal/mol  (loss of carbon dioxide)

* * *

C#CC(C)=C=O.c1cc[nH]c1
  C=C=C(C)C(=O)c1ccc[nH]1   barrier 37 ± 1 kcal/mol  (addition)
  C#C/C(C)=C(\O)n1cccc1   barrier 37 ± 1 kcal/mol  (addition)
  C=C(C(C)=C=O)C1C=CN=C1   barrier 46 ± 1 kcal/mol  (addition)
  CC(=C=Cc1ccc[nH]1)C=O   barrier 47 ± 1 kcal/mol  (addition)

* * *

C=COC.COC(=O)CC=C=O
  COC(=O)/C=C/C(=O)C(C)OC   barrier 38 ± 1 kcal/mol  (addition)
  COC(=O)CC#COC(C)OC   barrier 40 ± 1 kcal/mol  (addition)
  C=COCC(=O)CCC(=O)OC   barrier 61 ± 1 kcal/mol  (addition)
  COC(C)COC(=O)CC=C=O   barrier 88 ± 1 kcal/mol  (addition)

* * *

C=C=N/C(=C\CC)NC
  C#C[N-]/C(=C\CC)[NH2+]C   barrier 56 ± 1 kcal/mol  ([1,5] hydrogen shift)
  C=C/C(=N\C(=C)C)NC   barrier 59 ± 1 kcal/mol  ([1,5] shift of a group)
  C=C=[NH+]/C(=C\CC)[N-]C   barrier 62 ± 1 kcal/mol  ([1,3] hydrogen shift)
  C=C1CCCC(NC)=N1   barrier 78 ± 1 kcal/mol

* * *

C=CO.O=C=CCc1ccc(Cl)cc1
  O=CCC(=O)CCc1ccc(Cl)cc1   barrier 19 ± 1 kcal/mol  (addition)
  O=C=CCC1=CC=C(Cl)CC1CC=O   barrier 44 ± 1 kcal/mol  (addition)
  O=C=CCC1=CCC(Cl)(CC=O)C=C1   barrier 51 ± 1 kcal/mol  (addition)

* * *

CCC(Cl)(OCNO)C(=O)F
  CC[C@@]1(Cl)OCN(O)[C@]1(O)F   barrier 66 ± 1 kcal/mol
  CCC(Cl)(OC=N)C(=O)F.O   barrier 69 ± 1 kcal/mol  (loss of water)
  CC/C(Cl)=C(/O)F.O=CNO   barrier 74 ± 1 kcal/mol

* * *

CCO.N#CCC=C=O
  CCOC(=O)CCC#N   barrier 34 ± 1 kcal/mol  (addition)
  CCOC(=N)CC=C=O   barrier 51 ± 1 kcal/mol  (addition)
  C=CC(=O)C(C)O.[C-]#[NH+]   barrier 84 ± 1 kcal/mol
  CC(O)C(=N)CC=C=O   barrier 92 ± 1 kcal/mol  (addition)

* * *

N#Cc1ccc(C(=O)C(=O)CO)cc1
  N#CC1=CCC2(C=C1)OCC(=O)C2=O   barrier 79 ± 1 kcal/mol